Calculated reaction path (gas phase, no zero-point energy; from a machine-learned potential, ±0.5 kcal/mol)

CP(C)/C=C/C=[OH+] → C[PH](C)=C[CH+]C=O ([1,5] hydrogen shift)

17
reactant, positions in Å
C 0.090 0.753 -0.033
C 0.807 1.014 1.145
C 1.398 2.214 1.444
O 1.354 3.336 0.761
P -0.877 -0.605 -0.322
C -0.434 -2.053 0.647
C -1.110 -0.957 -2.073
H -0.002 1.521 -0.796
H 0.954 0.226 1.871
H 1.999 2.316 2.337
H 0.789 3.278 -0.018
H 0.522 -2.456 0.319
H -0.386 -1.786 1.700
H -1.210 -2.806 0.519
H -1.274 -0.020 -2.601
H -0.239 -1.465 -2.479
H -1.991 -1.584 -2.192

17
transition state, 51 kcal/mol above the reactant
C -0.905 0.910 0.400
C -0.390 1.162 1.661
C 0.764 2.020 1.600
O 1.336 2.118 0.481
P -0.027 -0.265 -0.544
C 0.400 -1.770 0.328
C -0.689 -0.627 -2.167
H -0.996 1.801 -0.225
H -0.433 0.454 2.481
H 1.268 2.410 2.480
H 1.028 1.050 -0.272
H 1.132 -2.315 -0.266
H 0.837 -1.532 1.297
H -0.485 -2.388 0.464
H -1.008 0.297 -2.643
H 0.092 -1.090 -2.770
H -1.533 -1.310 -2.079

17
product, -11 kcal/mol relative to the reactant
C 0.304 1.045 0.053
C 0.141 1.148 1.375
C 0.019 2.515 1.989
O 0.081 3.508 1.309
P 0.429 -0.499 -0.797
C 0.442 -1.883 0.328
C -0.877 -0.654 -2.005
H 0.347 1.952 -0.543
H 0.091 0.286 2.030
H -0.128 2.558 3.075
H 1.636 -0.501 -1.493
H 0.548 -2.801 -0.246
H 1.277 -1.793 1.018
H -0.496 -1.913 0.881
H -0.845 0.199 -2.681
H -0.742 -1.573 -2.572
H -1.838 -0.673 -1.493

Bond lengths, start to saddle to product (Å; atoms in order): O4–H11 0.96, 1.34, 5.13; P5–H11 4.24, 1.71, 1.39